Computed reactions, easiest found (gas phase, electronic energies; products apart, ions in contact; closed-shell steps only; machine-learned potential)

**COC(=O)C1COOC1**
1. C=O.COC(=O)CC=O; barrier 202 ± 2 kJ/mol   ΔE -149 ± 2 kJ/mol
2. COC(O)=C1COOC1; barrier 311 ± 2 kJ/mol   ΔE 122 ± 2 kJ/mol
3. C=C(COO)C(=O)OC; barrier 317 ± 2 kJ/mol   ΔE 46 ± 2 kJ/mol

**COc1ccc(C2COOC2)cc1**
1. C=O.COc1ccc(CC=O)cc1; barrier 152 ± 2 kJ/mol   ΔE -150 ± 2 kJ/mol

**SC1COOC1**
1. C=O.OCC=S; barrier 142 ± 2 kJ/mol   ΔE -123 ± 2 kJ/mol
2. C=O.O=CCS; barrier 163 ± 2 kJ/mol   ΔE -157 ± 2 kJ/mol

**Cc1ccc(C2COOC2)cc1**
1. C=O.Cc1ccc(CC=O)cc1; barrier 157 ± 2 kJ/mol   ΔE -150 ± 2 kJ/mol

**CC[C+](C)C**
1. C[CH+]CCC; barrier 142 ± 1 kJ/mol   ΔE 48 ± 1 kJ/mol
2. CC[CH+]CC; barrier 149 ± 1 kJ/mol   ΔE 53 ± 1 kJ/mol
3. C.C=C([CH2+])C; barrier 216 ± 1 kJ/mol   ΔE 142 ± 1 kJ/mol

**C[C+](C)CCO**
1. CC(C)CC=[OH+]; barrier 52 ± 1 kJ/mol   ΔE -26 ± 1 kJ/mol
2. CC(C)C1C[OH+]1; barrier 86 ± 1 kJ/mol   ΔE 51 ± 1 kJ/mol
3. CC1CC[OH+]C1; barrier 101 ± 1 kJ/mol   ΔE -46 ± 1 kJ/mol
4. CC[C+](C)CO; barrier 138 ± 1 kJ/mol   ΔE 14 ± 1 kJ/mol
5. CCC1(C)C[OH+]1; barrier 146 ± 1 kJ/mol   ΔE 22 ± 1 kJ/mol
6. C[CH+]CCCO; barrier 157 ± 1 kJ/mol   ΔE 63 ± 1 kJ/mol

**C[C+](C)CCC#N**
1. CC1CCC#[N+]C1; barrier 68 ± 2 kJ/mol   ΔE -9 ± 2 kJ/mol
2. CC[C+](C)CC#N; barrier 151 ± 2 kJ/mol   ΔE 27 ± 2 kJ/mol
3. CC1(C)C#[N+]CC1; barrier 152 ± 2 kJ/mol   ΔE 105 ± 2 kJ/mol
4. CC(C)=[N+]=C1CC1; barrier 181 ± 2 kJ/mol   ΔE -4 ± 2 kJ/mol

**C[C+](C)CB(O)O**
1. CC1C[OH+]B(O)C1; barrier 125 ± 2 kJ/mol   ΔE 22 ± 2 kJ/mol
2. CC[C+](C)B(O)O; barrier 162 ± 2 kJ/mol   ΔE 74 ± 2 kJ/mol

**C[C+](C)CCF**
1. CC(C)C[CH+]F; barrier 81 ± 2 kJ/mol   ΔE 59 ± 2 kJ/mol
2. CC1CC[F+]C1; barrier 93 ± 2 kJ/mol   ΔE 43 ± 2 kJ/mol
3. C=C.C[C+](C)F; barrier 111 ± 2 kJ/mol   ΔE 87 ± 2 kJ/mol
4. CC[C+](C)CF; barrier 140 ± 2 kJ/mol   ΔE 19 ± 2 kJ/mol

**C[C+](C)CC(F)F**
1. C=CF.C[C+](C)F; barrier 104 ± 2 kJ/mol   ΔE 98 ± 2 kJ/mol
2. CC(C)C[C+](F)F; barrier 115 ± 2 kJ/mol   ΔE 33 ± 2 kJ/mol
3. C[CH+]C(C)C(F)F; barrier 143 ± 2 kJ/mol   ΔE 44 ± 2 kJ/mol
4. CC[C+](C)C(F)F; barrier 148 ± 2 kJ/mol   ΔE 46 ± 2 kJ/mol

**C[C+](C)CC1CC1**
1. CC(C)C[C+]1CC1; barrier 91 ± 1 kJ/mol   ΔE 87 ± 1 kJ/mol
2. CC1C[CH+]CCC1; barrier 131 ± 1 kJ/mol   ΔE -66 ± 1 kJ/mol
3. CC[C+](C)C1CC1; barrier 140 ± 1 kJ/mol   ΔE -52 ± 1 kJ/mol
4. C[CH+]CCC1CC1; barrier 143 ± 1 kJ/mol   ΔE 52 ± 1 kJ/mol

**C=CCC[C+](C)C**
1. CC1(C)C[CH+]CC1; barrier 26 ± 1 kJ/mol   ΔE -17 ± 1 kJ/mol
2. [CH2+]/C=C\CC(C)C; barrier 47 ± 1 kJ/mol   ΔE 24 ± 1 kJ/mol
3. CC1(C)[CH+]CCC1; barrier 98 ± 1 kJ/mol   ΔE 22 ± 1 kJ/mol
4. C=CC[C+](C)CC; barrier 137 ± 1 kJ/mol   ΔE -6 ± 1 kJ/mol
5. C=CCCC[CH+]C; barrier 150 ± 1 kJ/mol   ΔE 51 ± 1 kJ/mol